Computed reactions, easiest found (gas phase, electronic energies; relative to separate molecules; closed-shell steps only; from a machine-learned potential, ±2 kJ/mol)

From C=C/C=C/CCl.COO
1. COOC(C)/C=C/CCl; activation energy 211 kJ/mol; reaction energy -73 kJ/mol

From C=C/C=C\Oc1ccccc1.CO
1. COCC/C=C\Oc1ccccc1; activation energy 231 kJ/mol; reaction energy -49 kJ/mol